Calculated reactions, lowest barriers found (gas phase, no zero-point energy; reactants and products apart; closed-shell steps only)

From C=C1CC1(C)F.SSC1=NNC1

| product | reaction energy (kJ/mol) | barrier (kJ/mol) |
|---|---|---|
| C[C@@]1(F)C[C@H]1C[C@]1(SS)CN=N1 | -163 ± 4 | 111 ± 4 |
| C[C@@]1([C@]2(SS)CN=N2)C[C@]1(C)F | -163 ± 4 | 114 ± 4 |
| C[C@@]1([C@@]2(SS)CN=N2)C[C@]1(C)F | -160 ± 4 | 114 ± 4 |
| C[C@@]1(F)C[C@@H]1CSSC1=NNC1 | -161 ± 4 | 183 ± 9 |

* * *

From C/N=C(/Br)OC#CC(C)=O

| product | reaction energy (kJ/mol) | barrier (kJ/mol) |
|---|---|---|
| C#CC(C)=O.C=NC(=O)Br | -32 ± 3 | 206 ± 9 |
| CC#CC(=O)O/C(Br)=N\C | -100 ± 3 | 262 ± 3 |
| CC(=O)C(C)=C=O.N#CBr | -150 ± 3 | 273 ± 3 |
| C=C(O)C#CO/C(Br)=N\C | +56 ± 3 | 293 ± 3 |

* * *

From CC#CC

| product | reaction energy (kJ/mol) | barrier (kJ/mol) |
|---|---|---|
| CC1=CC1 | +95 ± 1 | 337 ± 1 |
| C=C=C=C.[H][H] | +205 ± 1 | 378 ± 1 |

* * *

From C=C1COCC(C)N1C

| product | reaction energy (kJ/mol) | barrier (kJ/mol) |
|---|---|---|
| C=CCOC/C(C)=N/C | +69 ± 3 | 250 ± 3 |
| C=CCOCC(=C)NC | +70 ± 3 | 314 ± 3 |
| C[C@@H]1CO[C@H]2C[C@H]2N1C | +66 ± 3 | 347 ± 3 |
| C=C(C)N(C)C(=C)CO | +46 ± 3 | 354 ± 3 |
| C=C(C=O)N(C)C(C)C | 0 ± 3 | 394 ± 9 |
| C=C1CCC(CO)N1C | -28 ± 3 | 429 ± 9 |
| C=C1COC(CC)N1C | -12 ± 3 | 451 ± 3 |